Loss of ethylene, calculated barrier and reaction energy (electronic energies, gas phase; products apart; closed-shell steps only)

barrier, reaction energy in kJ/mol
OCCB(O)O | C=C.OB(O)O | 151 ± 2 | -7 ± 2
CC[C@](C=O)(C(F)=S)[C@H](O)F | C=C.O=C/C(=C(\F)S)C(O)F | 231 ± 3 | 131 ± 3
CCC=C=C(CC)C(=O)O | C=C.CCCC#CC(=O)O | 265 ± 2 | 139 ± 2
OCCCCl | C=C.OCCl | 320 ± 1 | 107 ± 2
OCCCCO | C=C.OCCO | 458 ± 8 | 110 ± 1
C=C(CC)C(CC)CC | C=C.C=C(CC)CCC | 465 ± 2 | 107 ± 2